Calculated relative energies of isomers, kcal/mol (gas phase, no zero-point energy; best shapes found; ±0.6 kcal/mol)

C/C=N/CC(C)/C=C\Cl  0
C=N[C@@H](C)[C@H](Cl)/C=C\C  2
C=N[C@@H](C)[C@H]1[C@@H](C)[C@H]1Cl  11

O=NOCC(=[OH+])O[B-](F)(F)F  0
O=[N+]([O-])CC(=[OH+])O[B-](F)(F)F  3
O=[N+](O)/C=C(\O)O[B-](F)(F)F  11

CCOC(O)(NC=N)C(C)C  0
CCOC1(C(C)C)NCNO1  39
C=NOC(N)(OCC)C(C)C  44

CC1CC=C(C(C)C)O1  0
C/C=C\CC(=O)C(C)C  3
CC(C)C(=O)C1CCC1  7
C=CC/C=C(\O)C(C)C  13
CC(C)/C(O)=C/C1CC1  18

C=C1CC(C)(Cl)CO1  0
C=C1OCCC1(C)Cl  0
C=C1OCC1(C)CCl  19
C#CC(C)(CO)CCl  29
C#COCC(C)CCl  45

NC/C(N)=C(/F)C=O  0
N=C/C(N)=C(/F)CO  8
CO/C(F)=C(\N)C=N  15
N/C=C(/N)C1(F)CO1  22